Calculated barriers (electronic energies, gas phase; from a machine-learned potential)

product, barrier (kcal/mol)

C/C=C\CC(N)(O)CCl
C/C=C\CC(=O)CCl.N	42 ± 1  (loss of ammonia)
C=CCC.NC(=O)CCl	48 ± 1
C=CCC.N=C(O)CCl	54 ± 1
C/C=C\CCC(N)=O.Cl	58 ± 1  (loss of hydrogen chloride)
C/C=C\CC(=N)CCl.O	58 ± 1  (loss of water)
C/C=C\CC(N)=O.CCl	71 ± 1  (loss of chloromethane)
C/C=C\C.NC(=O)CCl	77 ± 1
C/C=C(/N)[N+]1(C)[BH2-]C1
CBN(C)/C(N)=C\C	53 ± 2